Easiest reactions found, calculated (electronic energies, gas phase; reactants and products apart; closed-shell steps only)

Reactions of C1=NC2=C(N2)O1.COC(C)=S

| product | barrier (kcal/mol) | reaction energy (kcal/mol) |
|---|---|---|
| CO[C@]1(C)S[C@@]23N[C@@]12N=CO3 | 14.1 ± 2.2 | -61.9 ± 0.8 |

Reactions of C=C1COC1S.O=C1NC1NO

| product | barrier (kcal/mol) | reaction energy (kcal/mol) |
|---|---|---|
| C[C@]1(OC2=N[C@@H]2NO)CO[C@@H]1S | 35.7 ± 0.8 | -14.2 ± 0.8 |

Reactions of C=C(Cl)C/C(CC)=C(/N)CC

| product | barrier (kcal/mol) | reaction energy (kcal/mol) |
|---|---|---|
| CCC(=N)[C@]1(CC)C[C@@]1(C)Cl | 62.1 ± 0.8 | 1.3 ± 0.8 |
| C.C=C(Cl)CC(=C)C(=N)CC | 68.8 ± 0.8 | 16.4 ± 0.8 |
| C.C=C(Cl)/C=C(/CC)C(=C)N | 82.5 ± 2.1 | 21.1 ± 0.8 |
| C#CCl.C=C(CC)C(N)CC | 85.0 ± 0.8 | 53.9 ± 0.8 |
| CC/C(N)=C1/CCCC(Cl)C1 | 107.9 ± 0.8 | -20.7 ± 0.8 |

Reactions of N#CC(=N)/C=C\O

| product | barrier (kcal/mol) | reaction energy (kcal/mol) |
|---|---|---|
| N#C/C(N)=C/C=O | 26.3 ± 0.5 | -15.6 ± 0.5 |
| C=CO.N#CC#N | 74.4 ± 0.5 | 17.9 ± 0.5 |

Reactions of C=C/C=C/S.NCOCCO

| product | barrier (kcal/mol) | reaction energy (kcal/mol) |
|---|---|---|
| C[C@H](/C=C/S)[C@@H](O)COCN | 50.3 ± 2.1 | -23.5 ± 0.8 |

Reactions of COC1(Br)OCP1

| product | barrier (kcal/mol) | reaction energy (kcal/mol) |
|---|---|---|
| Br.COC1=PCO1 | 14.7 ± 0.5 | 8.3 ± 0.5 |
| COC(=O)PCBr | 46.4 ± 0.5 | -31.2 ± 0.5 |
| C=P.COC(=O)Br | 47.1 ± 0.6 | -4.8 ± 0.5 |
| C=O.COC(=P)Br | 50.5 ± 0.5 | 18.6 ± 0.5 |
| BrC1=PCO1.CO | 56.7 ± 0.5 | 18.6 ± 0.5 |

Reactions of C#COC(C#CCO)CF

| product | barrier (kcal/mol) | reaction energy (kcal/mol) |
|---|---|---|
| O=C=CC(=C=CCF)CO | 17.2 ± 0.7 | -47.5 ± 0.7 |
| C=C=O.OCC#C/C=C\F | 31.2 ± 0.7 | -24.0 ± 0.7 |

Reactions of C=C(O)P(C)Cl.C=C(S)/C=N/S

| product | barrier (kcal/mol) | reaction energy (kcal/mol) |
|---|---|---|
| C=C(S)C(CC(=O)P(C)Cl)NS | 17.7 ± 0.8 | -19.4 ± 0.8 |
| CP(Cl)C(=O)CC(C)(S)/C=N/S | 26.8 ± 0.8 | -27.4 ± 0.8 |
| CP(Cl)C(C)(O)CC(=S)/C=N/S | 28.6 ± 0.9 | -25.4 ± 0.8 |
| C=C(S)[C@H](N=S)[C@](C)(O)P(C)Cl | 30.3 ± 0.8 | 0.4 ± 2.2 |
| CP(Cl)C1(O)CC(S)=CN(S)C1 | 30.4 ± 0.8 | -29.7 ± 0.8 |
| C=C(OC(C)(S)/C=N/S)P(C)Cl | 41.8 ± 2.2 | -8.8 ± 0.8 |